Loss of formaldehyde, calculated reaction energy (gas phase, no zero-point energy; products apart; closed-shell steps only)

reaction energy in kcal/mol
COC(=O)CC(N)(C#N)C(=O)OC>>C=O.COC(=O)CC(N)([C]O)C#N  86.6 ± 0.9
C=C=C[C@@H](OC)[C@@H](C)N>>C=C/C=C/C(C)N.C=O  -3.0 ± 0.6
C=CP1C(=O)C1(S)CO>>C=CP1C(O)=C1S.C=O  29.6 ± 0.6
CC(N)(C#N)CCCO>>C=O.CCC(C)(N)C#N  18.2 ± 0.6
CN1OCOC1Cl>>C=O.CNC(=O)Cl  -37.6 ± 0.5
CCC(N)(C=S)OC>>C=O.CC/C(N)=C/S  7.5 ± 0.6
C/N=N/CCO>>C=NNC.C=O  22.1 ± 0.4
C/N=C(\C)C(C)(C=O)SC>>C=C(SC)/C(C)=N/C.C=O  32.7 ± 0.7
CCSCOCCOC>>C=O.CCSCCOC  12.4 ± 0.6
CNCCN(CO)CO>>C=O.CNCCNCO  23.0 ± 0.6
CO[C@@]1(C)CN(CO)[C@H]1C>>C=O.CO[C@@]1(C)CN[C@H]1C  19.8 ± 0.7
C=CC(OC)SSC(=C)F>>C=C(F)SS/C=C/C.C=O  8.6 ± 0.7
N#CC1=NOCS1>>C=O.N#CN=C=S  -9.1 ± 0.5
CC(=O)NCC(N)(C#N)CO>>C=O.CC(=O)NCC(N)=C=N  53.7 ± 0.8
C=CC(C=S)(CC)NCO>>C=CC(N)(C=S)CC.C=O  14.4 ± 0.7